[R]C(=O)CC=O ([1,3] shift of a group): calculated barriers for 9 substituents R (gas phase, no zero-point energy; closed-shell steps only; lowest routes found; machine-learned potential, ±0.5 kcal/mol)

R = bromo: O=CCC(=O)Br → C=C(Br)OC=O

barrier, reaction energy (kcal/mol)
- silyl  48  -6
- H  49  0
- mercapto  51  12
- chloro  53  12
- bromo  54  12
- chloromethyl  54  3
- methoxy  54  19
- fluoro  55  17
- amino  55  18